Loss of methanol, calculated (gas phase, electronic energies; closed-shell steps only)

barrier in kJ/mol
- CC/C(COC)=C(\C)S → C=C(CC)C(C)=S.CO: 123 ± 3
- COC(O)OF → CO.O=COF: 183 ± 2
- CO[C@H](O)[C@H](C)CS → CC(C=O)CS.CO: 192 ± 2
- CCC(O)C(=C=C(C)N)OC → CCC(O)C#CC(C)=N.CO: 197 ± 3
- CO[C@H](O)[C@H](O)OC → CO.COC(O)C=O: 207 ± 1
- CCC(C)P(N)OC → CCC(C)P=N.CO: 224 ± 2
- COC1NNCC(F)(F)C1=O → CO.O=C1C=NNCC1(F)F: 257 ± 3
- CO[C@]1(C)CO[C@@H]1F → C=C1COC1F.CO: 314 ± 2
- COCC1OP1 → C=C1OP1.CO: 321 ± 2
- COCC(F)(OC)P(C)O → CO.CO/C=C(\F)P(C)O: 325 ± 3
- C=C(OC)N(N)C(Cl)CC → C#CN(N)C(Cl)CC.CO: 354 ± 3
- CC(=O)C(=O)C(C)(N)CO → CC(=N)C(=O)C(C)=O.CO: 447 ± 3